Calculated reaction energies (electronic energies, gas phase; relative to separate molecules; products apart, ions in contact; closed-shell steps only)

C=CN1[C@@H](N)[C@](C)(N)[C@]1(C)O

| product | reaction energy (kcal/mol) |
|---|---|
| C/C=N\[C@@H](N)[C@](C)(N)C(C)=O | -9.4 ± 0.8 |
| C/C=N/[C@@](C)(O)[C@@](C)(N)C=N | -8.3 ± 0.8 |
| C=CN1C(=C)[C@@](C)(N)[C@@H]1N.O | 19.6 ± 0.8 |
| C/C(N)=C(\C)O.C=C/N=C/N | 11.6 ± 0.8 |
| C=CN(C(C)=O)[C@@H](N)[C@H](C)N | -11.9 ± 0.8 |
| C=CN(C=N)[C@@](C)(O)[C@@H](C)N | 1.6 ± 0.8 |

C=CN(C)N=C.CC1(F)NS1

| product | reaction energy (kcal/mol) |
|---|---|
| C=CN(C)NCN1SC1(C)F | -12.6 ± 0.8 |

CC(C)[C@@]12C[C@@](C)(C1=O)[C@H]2C

| product | reaction energy (kcal/mol) |
|---|---|
| C/C=C(/CC(C)=C=O)C(C)C | -8.1 ± 0.5 |
| C/C=C(\C)CC(=C=O)C(C)C | -9.3 ± 0.5 |
| C=C(C)C(C)C(=C=O)C(C)C | -8.8 ± 0.5 |

C/N=C/N=C/C1CC1

| product | reaction energy (kcal/mol) |
|---|---|
| CN1C=NC1C1CC1 | 13.9 ± 0.6 |
| CN/C=N\[C@@H]1[C@@H]2C[C@@H]21 | 21.5 ± 0.6 |

CCC(Cl)=C=O.ClC=C(Cl)Cl

| product | reaction energy (kcal/mol) |
|---|---|
| CC[C@@]1(Cl)C(=O)[C@@H](Cl)C1(Cl)Cl | -31.7 ± 0.8 |
| CC[C@@]1(Cl)[C]O[C@@H](Cl)C1(Cl)Cl | 11.7 ± 0.8 |

C=C1OCCOC1=C

| product | reaction energy (kcal/mol) |
|---|---|
| C1COC2=C(CC2)O1 | 10.1 ± 0.3 |
| C=COC(=C)C(C)=O | -5.1 ± 0.3 |
| C=C1OCCCC1=O | -21.0 ± 0.3 |
| C#CC(=C)OCCO | 25.0 ± 0.3 |
| C=C1OCC=[O+][C-]1C | 35.1 ± 0.3 |
| C=C1OC(C)OC1=C | -12.8 ± 0.3 |
| C=C=C1COCCO1 | 19.6 ± 0.3 |

NC[C@@H]1N[C@@H]1CO

| product | reaction energy (kcal/mol) |
|---|---|
| NC/C=[NH+]\[CH-]CO | 22.1 ± 0.5 |
| NCC/N=C/CO | -13.2 ± 0.5 |

N[C@@H]1N[C@H]1B(O)O

| product | reaction energy (kcal/mol) |
|---|---|
| [NH2+]=CNC=[B-](O)O | 8.7 ± 0.5 |
| N=CC(N)B(O)O | -12.7 ± 0.5 |
| N.OB(O)C1C=N1 | 29.2 ± 0.5 |

C=C1OCN(C)CCC1OC

| product | reaction energy (kcal/mol) |
|---|---|
| C#CC(CCN(C)CO)OC | 25.9 ± 0.8 |
| C=C(O/C=N/C)C(CC)OC | 0.9 ± 0.8 |
| C.C=C1OCN(C)CCC1=O | -3.5 ± 0.8 |
| C=CC(CCN(C)C=O)OC | -15.6 ± 0.8 |

NCCCC(O)Br

| product | reaction energy (kcal/mol) |
|---|---|
| OC1CCC[NH2+]1.[Br-] | -12.1 ± 0.5 |
| Br.NCCCC=O | 12.7 ± 0.5 |
| Br.NCC/C=C\O | 16.4 ± 0.5 |
| NCCC(O)CBr | 0.9 ± 0.5 |
| C=CCC(O)Br.N | 14.2 ± 0.5 |
| NCC/C=C/Br.O | 17.1 ± 0.5 |

CC1=C(Cl)P1C.F/C(Br)=C\S

| product | reaction energy (kcal/mol) |
|---|---|
| C[C@@H]1P(C)[C@@]1(Cl)[C@@](F)(Br)C=S | -36.3 ± 0.8 |
| CP1[C@@H](Cl)[C@]1(C)[C@@](F)(Br)C=S | -38.2 ± 0.8 |
| C[C@@H]1P(C)[C@@]1(Cl)[C@](F)(Br)C=S | -36.6 ± 0.8 |

CN(C)[C@@H]1N[C@H]1C(N)=O

| product | reaction energy (kcal/mol) |
|---|---|
| CN(C)/C=N/CC(N)=O | -18.7 ± 0.6 |